Computed reactions, easiest found (gas phase, electronic energies; products apart; from a machine-learned potential, ±0.6 kcal/mol)

Start: C/C(S)=C\OCC(C)C=S

| product | reaction energy (kcal/mol) | barrier (kcal/mol) | kind |
|---|---|---|---|
| C=C(C)C=S.CC(S)C=O | 1.2 | 43.5 |  |

---

Start: C[C@]1(Cl)O[C@H](N)C[C@@H]1Cl

| product | reaction energy (kcal/mol) | barrier (kcal/mol) | kind |
|---|---|---|---|
| CC1=C(Cl)CC(N)O1.Cl | 20.6 | 32.3 | loss of hydrogen chloride |
| C=C1O[C@H](N)C[C@@H]1Cl.Cl | 21.9 | 33.9 | loss of hydrogen chloride |
| CC(=O)C(Cl)/C=C\N.Cl | 20.8 | 36.3 | loss of hydrogen chloride |